Computed barriers for different R in [R]CC=N with hydrogen sulfide (addition) (electronic energies, gas phase; relative to separate molecules; lowest routes found; ±0.4 kcal/mol)

R = dimethylphosphino: CP(C)CC=N.S → CP(C)CC(N)S

R,barrier relative to R = H / kcal/mol,reaction energy / kcal/mol
H,0.0,-16.6
bromo,9.6,-18.7
dimethylphosphino,4.3,-15.8
chloro,4.1,-18.9
fluoromethyl,0.7,-16.9
(R = H: 23.9 kcal/mol)